Computed reactant, transition state and product (gas phase, electronic energies; ±0.7 kcal/mol)

CC1=NC(N)(C=O)N(N)C1=O → CC1=NC(=N)C(O)N(N)C1=O

Start (Å)
C 1.45 2.05 -1.58
C 0.77 1.02 -0.77
N 1.10 0.68 0.42
C 0.18 -0.34 0.89
N 0.84 -1.46 1.44
C -0.76 0.26 1.93
O -1.30 -0.41 2.78
N -0.70 -0.60 -0.27
N -1.68 -1.57 -0.32
C -0.39 0.22 -1.32
O -0.89 0.30 -2.41
H 0.73 2.81 -1.88
H 2.26 2.50 -1.01
H 1.84 1.61 -2.49
H 0.22 -2.01 2.02
H 1.31 -2.02 0.75
H -0.99 1.33 1.79
H -2.41 -1.37 0.35
H -1.27 -2.47 -0.09

Saddle point (Å), 27.3 kcal/mol above the start
C 1.43 1.88 -1.65
C 0.81 0.91 -0.72
N 1.30 0.66 0.44
C 0.59 -0.22 1.20
N 1.08 -1.37 1.58
C -0.79 0.07 1.69
O -1.36 -0.80 2.36
N -1.18 -0.16 -0.13
N -2.25 -1.04 -0.29
C -0.41 0.14 -1.17
O -0.55 -0.17 -2.36
H 0.70 2.64 -1.92
H 2.31 2.34 -1.20
H 1.70 1.36 -2.57
H 0.46 -1.91 2.17
H 1.94 -1.73 1.22
H -1.03 1.14 1.75
H -2.49 -1.34 0.66
H -1.94 -1.85 -0.82

Product (Å), -3.1 kcal/mol from the start
C 1.57 1.39 -1.91
C 0.92 0.69 -0.77
N 1.49 0.63 0.38
C 0.82 -0.09 1.38
N 1.42 -0.71 2.31
C -0.69 -0.18 1.34
O -1.15 -1.18 2.19
N -1.07 -0.48 -0.03
N -2.46 -0.71 -0.19
C -0.43 0.07 -1.08
O -0.90 0.10 -2.21
H 0.92 2.19 -2.27
H 2.53 1.79 -1.59
H 1.70 0.71 -2.74
H -0.37 -1.54 2.63
H 2.43 -0.57 2.23
H -1.15 0.77 1.63
H -2.64 -1.65 0.13
H -2.62 -0.67 -1.19

Changing bonds at start, saddle and product (Å; atoms numbered as listed): C4–N8 1.48, 2.22, 2.39; N5–H15 1.01, 1.02, 2.00; C6–N8 2.37, 1.88, 1.45; O7–H15 2.33, 2.14, 0.97


CC1(C)C2CCN1CS2 → C=C(C)C1CCNCS1

Start (Å)
C -0.26 -1.89 0.13
C -0.52 -0.39 0.08
C -2.00 -0.18 0.40
C -0.02 0.28 -1.22
C 1.48 0.03 -1.14
C 1.72 0.15 0.39
N 0.38 0.33 1.01
C 0.02 1.73 0.90
S -0.28 2.06 -0.92
H -0.56 -2.28 1.10
H -0.86 -2.39 -0.64
H 0.78 -2.16 -0.04
H -2.60 -0.77 -0.29
H -2.31 0.86 0.31
H -2.21 -0.53 1.41
H -0.52 -0.03 -2.14
H 2.04 0.76 -1.72
H 1.74 -0.97 -1.51
H 2.35 1.00 0.65
H 2.19 -0.74 0.80
H 0.82 2.36 1.26
H -0.89 1.94 1.44

Saddle point (Å), 76.7 kcal/mol above the start
C -0.25 -1.92 0.26
C -0.57 -0.49 -0.11
C -2.04 -0.22 0.17
C 0.01 0.30 -1.29
C 1.50 -0.01 -1.19
C 1.71 0.04 0.34
N 0.34 0.20 0.93
C -0.02 1.62 0.99
S -0.19 2.07 -0.79
H 0.15 -0.77 1.54
H -1.10 -2.58 0.15
H 0.62 -2.34 -0.26
H -2.62 -0.81 -0.54
H -2.34 0.82 0.06
H -2.30 -0.58 1.17
H -0.46 0.14 -2.25
H 2.11 0.73 -1.72
H 1.71 -1.00 -1.58
H 2.32 0.88 0.66
H 2.12 -0.88 0.72
H 0.75 2.21 1.47
H -0.97 1.74 1.51

Product (Å), 19.0 kcal/mol from the start
C -0.81 -2.06 -1.28
C -0.96 -0.82 -0.80
C -2.20 -0.43 -0.05
C 0.12 0.22 -1.10
C 1.54 -0.20 -0.67
C 1.87 0.20 0.77
N 0.63 0.38 1.53
C 0.05 1.68 1.28
S -0.22 1.91 -0.51
H 0.80 0.27 2.52
H -1.57 -2.81 -1.12
H 0.06 -2.36 -1.85
H -2.88 -1.28 0.02
H -2.71 0.40 -0.54
H -1.94 -0.11 0.96
H 0.12 0.37 -2.18
H 2.26 0.27 -1.35
H 1.62 -1.28 -0.79
H 2.47 1.12 0.78
H 2.45 -0.58 1.25
H 0.69 2.51 1.59
H -0.91 1.75 1.81

Changing bonds at start, saddle and product (Å; atoms numbered as listed): C1–H10 1.09, 1.77, 4.74; C2–N7 1.49, 1.54, 3.07; N7–H10 2.78, 1.16, 1.01